Calculated reaction path (gas phase, electronic energies; ±0.5 kcal/mol)

C=C[C@@]1(C)O[C@H]1Br → C=CC(C)(Br)C=O

14
reactant, positions in Å
C 1.88 -0.67 -0.73
C 0.90 0.22 -0.83
C -0.25 0.29 0.10
C -0.25 -0.60 1.31
O -0.69 1.66 0.37
C -1.53 0.83 -0.36
Br -1.88 1.28 -2.19
H 2.70 -0.67 -1.44
H 1.90 -1.43 0.04
H 0.91 0.97 -1.61
H -1.13 -0.39 1.92
H 0.64 -0.42 1.91
H -0.27 -1.65 1.02
H -2.46 0.54 0.12

14
transition state, 28.5 kcal/mol above the reactant
C 1.82 -0.84 -0.79
C 0.90 0.14 -0.81
C -0.24 0.16 0.06
C -0.47 -0.83 1.14
O -0.26 2.28 0.29
C -1.08 1.34 0.05
Br -1.92 1.10 -2.01
H 2.64 -0.83 -1.50
H 1.79 -1.65 -0.09
H 0.95 0.95 -1.52
H -1.54 -0.98 1.27
H -0.08 -0.41 2.07
H 0.02 -1.78 0.96
H -2.06 1.32 0.53

14
product, -18.4 kcal/mol relative to the reactant
C 1.88 -0.63 -0.63
C 0.93 0.28 -0.80
C -0.44 0.20 -0.20
C -0.69 -0.94 0.76
O -0.16 2.50 0.46
C -0.86 1.52 0.43
Br -1.75 0.04 -1.69
H 2.85 -0.51 -1.09
H 1.72 -1.52 -0.04
H 1.11 1.17 -1.39
H -1.71 -0.91 1.12
H -0.01 -0.86 1.61
H -0.53 -1.90 0.26
H -1.87 1.51 0.86

Bond lengths, start to saddle to product (Å; atoms in order): C3–O5 1.47, 2.13, 2.41; C6–Br7 1.92, 2.23, 2.73; C3–Br7 2.98, 2.83, 1.99